Computed reactions and their energies (electronic energies, gas phase; products apart; closed-shell steps only; from a machine-learned potential, ±0.9 kcal/mol)

Reactions of COCc1ccc(C(F)(F)F)cc1

| product | reaction energy (kcal/mol) |
|---|---|
| C.O=Cc1ccc(C(F)(F)F)cc1 | -4 |
| FC(F)(F)C1=CC2COCC2=CC1 | 16 |